Calculated relative energies of isomers, kcal/mol (gas phase, no zero-point energy; best shapes found)

| isomer | energy |
|---|---|
| CCC(NS)C(=O)S | 0.0 |
| CCC(NS)C(O)=S | 2.1 ± 0.6 |
| O[C@]1(S)CC[C@@H]1NS | 19.2 ± 0.6 |

---

| isomer | energy |
|---|---|
| CO[C@]1(F)NC[C@@H]1S | 0.0 |
| CNC(F)(C=S)OC | 2.3 ± 0.6 |
| CN/C(=C\SF)OC | 10.7 ± 0.6 |

---

| isomer | energy |
|---|---|
| C=CC1=NC=CCO1 | 0.0 |
| C=C=C1N=CCCO1 | 24.7 ± 0.6 |
| C=C=C(O)/N=C\C=C | 34.2 ± 0.6 |
| C=C=C=NCCC=O | 36.2 ± 0.6 |

---

| isomer | energy |
|---|---|
| O=COCC/C=C/Br | 0.0 |
| O=CC/C(=C\O)CBr | 1.7 ± 0.6 |
| OC1OCCC=C1Br | 3.0 ± 0.6 |
| OC1OCC/C1=C/Br | 5.3 ± 0.6 |
| O=C/C(=C\Br)CCO | 9.1 ± 0.6 |
| C=C/C(=C/Br)C(O)O | 13.0 ± 0.6 |
| BrC[C@]12CCO[C@H]1O2 | 13.6 ± 0.6 |

---

| isomer | energy |
|---|---|
| CN[Si@H]1CC[C@@](N)(CS)O1 | 0.0 |
| CN[SiH](O)C/C=C(\N)CS | 3.7 ± 0.7 |
| CN[SiH](O)CCC(=N)CS | 4.7 ± 0.7 |
| CN[Si-](O)CCC(=[NH2+])CS | 61.5 ± 2.1 |

---

| isomer | energy |
|---|---|
| CCC/C(C=O)=C/O | 0.0 |
| O=CC1CCCOC1 | 3.3 ± 0.3 |
| C=C(C=O)CCCO | 11.2 ± 0.3 |
| O/C=C1/CCCOC1 | 12.2 ± 0.3 |
| C=C(CO)CCC=O | 14.6 ± 0.3 |
| O[C]C1CCCOC1 | 55.9 ± 0.3 |

---

| isomer | energy |
|---|---|
| CC(=O)/C(Cl)=C(\C)Cl | 0.0 |
| CC1(Cl)OCC=C1Cl | 1.1 ± 0.6 |
| CC1(Cl)COC=C1Cl | 4.6 ± 0.6 |
| C=C(Cl)/C(Cl)=C\CO | 19.7 ± 0.6 |
| C/C(Cl)=C(/Cl)C1CO1 | 28.6 ± 0.6 |
| C/C(Cl)=C(/Cl)C1[CH-][OH+]1 | 95.0 ± 0.6 |

---

| isomer | energy |
|---|---|
| CC1=NC(N)CC=N1 | 0.0 |
| CC1=NCCC2NN12 | 34.8 ± 0.6 |
| C=C1NCCC2NN12 | 44.2 ± 0.6 |

---

| isomer | energy |
|---|---|
| [SiH3][C@]1(Cl)NCC[C@H]1Cl | 0.0 |
| N=C(Cl)C([SiH3])CCCl | 0.1 ± 0.6 |
| [SiH3]C1CCNC1(Cl)Cl | 0.2 ± 0.6 |
| [SiH3]C1[CH-]C[NH2+]C1(Cl)Cl | 79.1 ± 0.6 |

---

| isomer | energy |
|---|---|
| C/N=C(/C)CCN | 0.0 |
| C=C(CCN)NC | 0.2 ± 0.5 |
| CNC1(C)CCN1 | 10.5 ± 0.5 |
| C=C([CH-]CN)[NH2+]C | 54.7 ± 0.5 |
| [CH-]=C(CCN)[NH2+]C | 70.6 ± 0.5 |